Loss of carbon monoxide: 9 computed examples (gas phase, electronic energies; products apart; closed-shell steps only)

(reaction energy; eV)
CCN=C=C=NC=O → CCN=C=C=N.[C-]#[O+]: 0.04 ± 0.02
CC1C(=C=O)N1C → CC=C=NC.[C-]#[O+]: -1.01 ± 0.02
C/C(=C\SC=O)CN → C/C(=C\S)CN.[C-]#[O+]: 0.28 ± 0.02
O=C1SCC(O)C1=O → O=C1SCC1O.[C-]#[O+]: 0.46 ± 0.02
O=C1SCC(O)C1=O → O=CCSC=O.[C-]#[O+]: 0.54 ± 0.03
O=C=C(O)C=O → O=CC=O.[C-]#[O+]: -0.17 ± 0.01
O=C(O)/C=N\O → O/C=N\O.[C-]#[O+]: 0.34 ± 0.02
O=CC1=NCCSC1 → [C-]#[O+].[C]1CSCCN1: 1.62 ± 0.02
C[Si](C)(C)C(=S)C=O → C[Si](C)(C)[C]S.[C-]#[O+]: 2.03 ± 0.02